Calculated reactions, lowest barriers found (electronic energies, gas phase; products apart; ±0.7 kcal/mol)

{
 "reactant": "C=C1C[Si@@H](C)[C@](C)(O)C1=O",
 "reactions_kcal_mol": [
  {
   "product": "C=C1C[Si@@H](C)[C@]2(C)O[C@]12O",
   "barrier": 52,
   "reaction_energy": 16
  },
  {
   "product": "C=C1C[SiH](C)C(=C)C1=O.O",
   "barrier": 67,
   "reaction_energy": 12,
   "type": "loss of water"
  },
  {
   "product": "C=C(O)[SiH](C)CC(C)=C=O",
   "barrier": 68,
   "reaction_energy": 21
  },
  {
   "product": "C=C1C[Si-](C)C(C)([OH2+])C1=O",
   "barrier": 68,
   "reaction_energy": 65,
   "type": "[1,3] hydrogen shift"
  },
  {
   "product": "C=C(C[SiH2]C)C(=O)C(C)=O",
   "barrier": 86,
   "reaction_energy": 9
  }
 ]
}